Computed reactions and their energies (electronic energies, gas phase; relative to separate molecules; ±0.8 kcal/mol)

C/C(F)=N\N.CN1N=C(N)S1
  CN1SC(=N)N1C(C)(F)NN   energy change -13.3 kcal/mol  (addition)